Isomers by computed energy, eV (gas phase, no zero-point energy; best shapes found; from a machine-learned potential)

isomer,energy
C[C@H]1CCC[C@H]1BS,0.00
C=C(BS)C(C)CC,0.48 ± 0.02
C=CC(C)CCBS,0.64 ± 0.02
CC[C@H](C)[C@@]1(C)BS1,0.80 ± 0.02
CC[C@H](C)[C@@H]1CB1S,1.07 ± 0.02

isomer,energy
CC1NC(C)(C)C(=O)C1=O,0.00
C=C(C)C(=O)C(=O)C(C)N,0.40 ± 0.03
C=C(C)NC(C)C(=O)C=O,0.64 ± 0.03
C/C=N/C(C)(C)C(=O)C=O,0.73 ± 0.03
C[C@H]1C(=O)[C@@]2(O)N1C2(C)C,1.28 ± 0.03
C=C(C)NC(C)C(O)=C=O,1.45 ± 0.03
C=CNC(C)(C)C(O)=C=O,1.51 ± 0.03

isomer,energy
C=[N+](C)CN,0.00
C=NC[NH2+]C,0.33 ± 0.02
CN1C[NH2+]C1,0.96 ± 0.02

isomer,energy
CCC(C)C(=O)OC=O,0.00
CCC(C)(C=O)C(=O)O,0.05 ± 0.02
CC/C(C)=C(/O)OC=O,0.77 ± 0.02